Retro-[2+2] cycloaddition: 12 computed examples (electronic energies, gas phase; products apart; closed-shell steps only; machine-learned potential)

barrier, reaction energy in kcal/mol
CP[C@@H]1C(=O)O[C@H]1O>>CP/C=C/O.O=C=O  32 ± 1  -10 ± 1
COC/C=C1\CC(N)O1>>C=CN.COCC=C=O  32 ± 1  +14 ± 1
CC(O)N1C(=O)SN1O>>CC(O)N=C=O.ON=S  36 ± 1  -1 ± 1
NC#COC1CON1>>C=O.N=COC#CN  38 ± 2  -35 ± 1
BNC12OCN1S2>>BNC1=NS1.C=O  42 ± 1  +11 ± 1
C=C(O)[C@@H]1C(=O)[C@@H](N)C1(C)C>>C=C(O)C=C=O.CC(C)=CN  43 ± 1  +22 ± 1
CC/C=C/N1CNC1C>>C/C=N/C=C/CC.C=N  44 ± 2  +6 ± 1
COC1(C)NCO1>>C=N.COC(C)=O  44 ± 1  -10 ± 1
CP[C@@H]1C(=O)O[C@H]1O>>CPC=C=O.O=CO  50 ± 1  +11 ± 1
CC1([SiH3])C=NC1>>C#N.C=C(C)[SiH3]  51 ± 2  -2 ± 1
CC1[C@@H](CO)S[C@@H]1CO>>C/C=C\CO.OCC=S  60 ± 1  +31 ± 1
C#CPCC1(N)CCS1>>C#CPCC(N)=S.C=C  62 ± 1  +12 ± 1